Computed reactions and their energies (electronic energies, gas phase; products apart; from a machine-learned potential, ±1.8 kJ/mol)

reaction, reaction energy (kJ/mol)
CC(O)/C=C\P>>C/C=C/C=P.O  21
CC(O)/C=C\P>>CC1CC=[PH2]O1  46
CC(O)/C=C\P>>C.O=C/C=C\P  34